Calculated reactions, lowest barriers found (gas phase, no zero-point energy; products apart; machine-learned potential, ±0.6 kcal/mol)

reaction, barrier, reaction energy (kcal/mol)
C[C@H]1[C@H](CO)C1(N)N>>CCC(CO)C(=N)N,51.1,-23.3
C[C@H]1[C@H](CO)C1(N)N>>C[C@@H]1C(=N)[C@H]1CO.N,61.6,25.2